Computed activation energies (gas phase, electronic energies)

From COCOC(C)(C)S

| product | barrier (kJ/mol) |
|---|---|
| CC(C)=S.COCO | 164 ± 2 |
| C=C(C)OCOC.S | 237 ± 2 |
| CC(C)S.COC=O | 344 ± 9 |

From C=C1CCOC1(O)CN

| product | barrier (kJ/mol) |
|---|---|
| C=C(CCO)C(=O)CN | 198 ± 3 |
| C=N.CC1=C(O)OCC1 | 263 ± 3 |
| C=C1CCO/C1=C/N.O | 280 ± 3 |
| C=CC(=C)C(O)(O)CN | 357 ± 3 |
| C=C1CCOC1=O.CN | 359 ± 3 |